Lowest calculated barriers found (gas phase, no zero-point energy; relative to separate molecules; products apart, ions in contact; closed-shell steps only)

product, barrier, reaction energy (eV)

**CCCC(C)(N)CC(=O)C=O**
CCC[C@@]1(C)CC(=O)[C@H](O)N1	1.35 ± 0.03	-0.36 ± 0.03
CCCC(C)([NH3+])/C=C(/[O-])C=O	2.22 ± 0.03	1.38 ± 0.03  ([1,3] hydrogen shift)
CCCC(C)(CC=O)NC=O	3.11 ± 0.03	-0.52 ± 0.03
CC/C=C(/C)CC(=O)C=O.N	3.33 ± 0.03	0.70 ± 0.03  (loss of ammonia)
C=O.CCCC1(C)CC(=O)N1	3.53 ± 0.03	0.63 ± 0.03  (loss of formaldehyde)
**CC(C)C(C)(N)C(O)=C(N)N**
CC(C)C(C)(N)/C(O)=C(/[NH-])[NH3+]	2.37 ± 0.03	1.69 ± 0.03  ([1,3] hydrogen shift)
CC(C)=C(C)N.NC(N)=CO	3.87 ± 0.03	0.94 ± 0.03
CC(=N)C(O)=C(N)N.CCC	3.96 ± 0.03	0.28 ± 0.03
**CC[C@@]1(CCl)S[C@H]1C**
CC/C(CCl)=C(\C)S	2.44 ± 0.09	0.22 ± 0.02
C/C=C(\CCl)C(C)S	2.59 ± 0.02	0.27 ± 0.02
C=CC(S)(CC)CCl	2.66 ± 0.02	0.41 ± 0.02
CC/C(=C\Cl)C(C)S	2.66 ± 0.03	0.27 ± 0.02
CC/C(=C/Cl)C(C)S	2.74 ± 0.02	0.32 ± 0.02
C/C=C(/CCl)C(C)S	2.80 ± 0.02	0.31 ± 0.02
**C=CS/C(CO)=C(/C)O**
C/C([O-])=C(\CO)[S+]1CC1	2.21 ± 0.03	1.35 ± 0.03
C.C=CSC(=C=O)CO	4.12 ± 0.03	0.90 ± 0.03  (loss of methane)
**CC(Cl)=C(N)N.S[Si@@H]1O[C@@H]1Cl**
CC(Cl)C(N)=[NH2+].[S-][Si@@H]1O[C@@H]1Cl	0.11 ± 0.03	-1.08 ± 0.04  (hydrogen transfer between molecules)
C[C@](Cl)(C(N)=[NH2+])[C@H](Cl)[Si@@H]([O-])S	1.28 ± 0.03	-1.54 ± 0.03
**CON/C(=C\O)SC(N)=C=O**
CO.N=C(C=O)SC(N)=C=O	1.00 ± 0.03	-1.17 ± 0.03  (loss of methanol)
C=O.N=C(CO)SC(N)=C=O	1.23 ± 0.04	-1.10 ± 0.03  (loss of formaldehyde)
CONC(=S)C(O)OC#CN	1.89 ± 0.04	1.02 ± 0.03  ([3,3] sigmatropic shift)
CONC(=S)C=O.NC=C=O	2.81 ± 0.04	0.34 ± 0.03
**C/C=C/C#CCl.CC(C)=NC=S**
CC(C)=N[C@@H]1S[C@@H](C)C=C=C1Cl	0.85 ± 0.04	-0.75 ± 0.04  ([4+2] cycloaddition)
CC=C=C=C(Cl)C(S)N=C(C)C	1.20 ± 0.04	-0.58 ± 0.04  (addition)
C=CC(C#CCl)C(C)(C)NC=S	1.47 ± 0.04	-0.93 ± 0.04  (addition)
C=C(C)N(C=S)C(C#CCl)CC	1.78 ± 0.04	-0.76 ± 0.04  (addition)
**CC(=C=CO)C(C)(C)N**
C/C(=C/C=O)C(C)(C)N	2.14 ± 0.03	-0.89 ± 0.03  ([1,3] hydrogen shift)
CC1(C)NC1(C)/C=C/O	2.28 ± 0.09	-0.18 ± 0.03
CC#CCO.CC(C)=N	2.30 ± 0.03	0.78 ± 0.03
C.CC(C)(N)C#CC=O	3.59 ± 0.03	0.55 ± 0.03  (loss of methane)
**COC1(C(C)=O)CN1C**
C=NC/C(OC)=C(/C)O	1.61 ± 0.03	-0.11 ± 0.03
C=NC(C)(OC)C(C)=O	2.88 ± 0.03	-0.70 ± 0.03
[CH]N(C)/C(OC)=C(/C)O	2.91 ± 0.03	1.59 ± 0.03
C/C(O)=C1\CN1C.C=O	2.97 ± 0.03	1.42 ± 0.03  (loss of formaldehyde)
C=C(O)C1(OC)CN1C	3.00 ± 0.03	0.47 ± 0.03  ([1,3] hydrogen shift)
CC(=O)C1=NC1.COC	4.06 ± 0.03	1.33 ± 0.03
**C/C=C\CC#C/C(O)=C/C**
C/C=C\C=C=C=C(O)CC	2.81 ± 0.02	0.09 ± 0.02  ([1,5] hydrogen shift)
**C=CC1(NO)ONC(=N)O1**
C=C/C(=[NH+]/[O-])ONC(N)=O	1.43 ± 0.03	-0.40 ± 0.03
C=C/C(=N/O)OC(=N)NO	2.34 ± 0.03	0.02 ± 0.03
C[C@@H]1N(O)[C@@]12ONC(=N)O2	2.89 ± 0.03	0.71 ± 0.03
C=C=C(NO)ONC(=N)O	3.06 ± 0.03	1.26 ± 0.03
**C[SiH2]P(C)[C@@]1(Cl)CN[C@@H]1C**
C/C=C(\Cl)P(C)[SiH2]C.C=N	2.45 ± 0.09	0.58 ± 0.03  (retro-[2+2] cycloaddition)
CC1=C(Cl)CN1.C[SiH2]PC	3.55 ± 0.03	1.26 ± 0.03